Calculated reactions, lowest barriers found (gas phase, electronic energies; relative to separate molecules; products apart, ions in contact; closed-shell steps only; from a machine-learned potential)

**C[C@@]12CC[C@@H]1C=C(F)SC2**
* C=C(C)CC/C=C/C(F)=S, activation energy 170 ± 3 kJ/mol, reaction energy 28 ± 3 kJ/mol
* C[C@@]1(C=S)CC[C@@H]1/C=C/F, activation energy 401 ± 9 kJ/mol, reaction energy 89 ± 3 kJ/mol
* C=C1CSC(F)=CC1CC, activation energy 411 ± 3 kJ/mol, reaction energy -1 ± 3 kJ/mol


**C/N=C(\C)OCCNS**
* CC1OCC[NH+]([S-])N1C, activation energy 201 ± 9 kJ/mol, reaction energy 132 ± 3 kJ/mol
* C=CNS.CNC(C)=O, activation energy 209 ± 3 kJ/mol, reaction energy -12 ± 3 kJ/mol
* C/N=C(\C)SNCCO, activation energy 235 ± 3 kJ/mol, reaction energy -26 ± 3 kJ/mol
* C/N=C(\C)O.C=CNS, activation energy 307 ± 3 kJ/mol, reaction energy 43 ± 3 kJ/mol
* C/N=C(C)/[O+]=C/CN.[SH-], activation energy 314 ± 3 kJ/mol, reaction energy 233 ± 9 kJ/mol


**O=C1N=C2C=CC2=C1[SiH3]**
* OC1=NC2=C(C=C2)C1=[SiH2], activation energy 240 ± 3 kJ/mol, reaction energy 206 ± 9 kJ/mol  ([1,7] hydrogen shift)
* O=C1N=C2CC=C2C1=[SiH2], activation energy 345 ± 3 kJ/mol, reaction energy 45 ± 3 kJ/mol  ([1,5] hydrogen shift)
* O=C1NC2=C=CC2=C1[SiH3], activation energy 475 ± 3 kJ/mol, reaction energy 168 ± 3 kJ/mol  ([1,3] hydrogen shift)


**CN1CN2O[C@@](C)(F)[C@@H]12**
* C=NOC(C)(F)/C=N/C, activation energy 98 ± 3 kJ/mol, reaction energy -108 ± 3 kJ/mol
* CC(=O)F.CN1C=NC1, activation energy 156 ± 9 kJ/mol, reaction energy -179 ± 3 kJ/mol  (retro-[2+2] cycloaddition)
* C=N/C=N/C.CC(=O)F, activation energy 230 ± 9 kJ/mol, reaction energy -226 ± 3 kJ/mol
* C=C(F)C1N(C)CN1O, activation energy 289 ± 3 kJ/mol, reaction energy -2 ± 3 kJ/mol


**C=C(C)OC(=C)F**
* C#CC.CC(=O)F, activation energy 199 ± 2 kJ/mol, reaction energy 16 ± 2 kJ/mol
* C=C=C.CC(=O)F, activation energy 213 ± 2 kJ/mol, reaction energy 22 ± 2 kJ/mol
* C=C(C)F.C=C=O, activation energy 296 ± 2 kJ/mol, reaction energy 34 ± 2 kJ/mol  (loss of ketene)
* C=C(F)CC(C)=O, activation energy 307 ± 3 kJ/mol, reaction energy -73 ± 2 kJ/mol  ([1,3] shift of a group)
* C=C(O)F.C=C=C, activation energy 309 ± 2 kJ/mol, reaction energy 126 ± 2 kJ/mol
* C#CF.CC(C)=O, activation energy 311 ± 2 kJ/mol, reaction energy 159 ± 2 kJ/mol  (loss of acetone)
* C#CC.C=C(O)F, activation energy 312 ± 2 kJ/mol, reaction energy 121 ± 2 kJ/mol


**C=C=C=C(C(=C)O)C(=N)CN**
* C=C=C1CC(O)=C1C(=N)CN, activation energy 107 ± 3 kJ/mol, reaction energy -48 ± 3 kJ/mol  (ring closure (ring of 4))


**CC1(O)N=CCc2occc21**
* CC(=O)c1ccoc1CC=N, activation energy 186 ± 3 kJ/mol, reaction energy 13 ± 3 kJ/mol
* Cc1nccc2occc12.O, activation energy 217 ± 4 kJ/mol, reaction energy -57 ± 3 kJ/mol  (loss of water)
* C#N.C=c1occ/c1=C(/C)O, activation energy 226 ± 3 kJ/mol, reaction energy 146 ± 3 kJ/mol  (retro-[4+2] cycloaddition)
* C.Oc1nccc2occc12, activation energy 273 ± 3 kJ/mol, reaction energy -62 ± 3 kJ/mol  (loss of methane)
* CC(=O)/N=C\Cc1ccco1, activation energy 320 ± 3 kJ/mol, reaction energy 14 ± 3 kJ/mol
* CC1(O)N=CC=C2OCC=C21, activation energy 367 ± 3 kJ/mol, reaction energy 32 ± 3 kJ/mol  ([1,5] hydrogen shift)


**CSS[C@@]1(Cl)OC[C@H]1C**
* C=CC.CSSC(=O)Cl, activation energy 228 ± 3 kJ/mol, reaction energy -8 ± 3 kJ/mol  (retro-[2+2] cycloaddition)
* CSSC(=O)C(C)CCl, activation energy 231 ± 3 kJ/mol, reaction energy -108 ± 3 kJ/mol
* CS[C@@]1(Cl)SOC[C@H]1C, activation energy 247 ± 3 kJ/mol, reaction energy 20 ± 3 kJ/mol
* C/C=C(/Cl)SSC.C=O, activation energy 258 ± 9 kJ/mol, reaction energy 68 ± 3 kJ/mol  (retro-[2+2] cycloaddition)
* CSOCC(C)C(=S)Cl, activation energy 268 ± 3 kJ/mol, reaction energy 51 ± 3 kJ/mol
* CSS[C@]1([C@@H](C)Cl)CO1, activation energy 295 ± 3 kJ/mol, reaction energy 21 ± 3 kJ/mol


**C=CC=C=S.CN1CNP1C**
* C=C/C=C/[S-].CN1C2[NH+]=P21C, activation energy 73 ± 3 kJ/mol, reaction energy 2 ± 4 kJ/mol


**C/N=C/OC(=C=N)CN**
* C=C(C#N)O/C=N/C.N, activation energy 149 ± 3 kJ/mol, reaction energy -61 ± 3 kJ/mol  (loss of ammonia)
* CNC=O.N=C=C=CN, activation energy 223 ± 3 kJ/mol, reaction energy -7 ± 3 kJ/mol
* C/N=C/OC#CN.C=N, activation energy 231 ± 3 kJ/mol, reaction energy 179 ± 3 kJ/mol
* C/N=C/OC1(CN)C=N1, activation energy 273 ± 3 kJ/mol, reaction energy 25 ± 3 kJ/mol


**C#CC#CN.C[C@@H]1[C@@H](C)P1C**
* C=C(C#CN)CP1[C@H](C)[C@H]1C, activation energy 330 ± 9 kJ/mol, reaction energy -146 ± 3 kJ/mol  (addition)


**CC(=S)C(=O)OC1CS1**
* CC(=S)C(=O)SCC=O, activation energy 157 ± 3 kJ/mol, reaction energy -29 ± 3 kJ/mol
* CC(=S)C(=O)OCC=S, activation energy 170 ± 3 kJ/mol, reaction energy 6 ± 3 kJ/mol
* C=C1S[C@@]1(O)O[C@@H]1CS1, activation energy 221 ± 3 kJ/mol, reaction energy 132 ± 3 kJ/mol
* CC(=S)C(=O)O/C=C/S, activation energy 226 ± 9 kJ/mol, reaction energy 10 ± 3 kJ/mol
* C=CSOC(=O)C(C)=S, activation energy 232 ± 3 kJ/mol, reaction energy 59 ± 3 kJ/mol
* C=C(S)OC(=O)C(C)=S, activation energy 248 ± 9 kJ/mol, reaction energy 11 ± 3 kJ/mol
* C1=CS1.CC(=S)C(=O)O, activation energy 265 ± 3 kJ/mol, reaction energy 190 ± 3 kJ/mol